Calculated barriers (gas phase, electronic energies; ±0.5 kcal/mol)

{"reactant": "N#CCCC(N)=S", "reactions_kcal_mol": [{"product": "N#CCCC(=N)S", "barrier": 40.1, "type": "[1,3] hydrogen shift"}, {"product": "N#CC/C=C(/N)S", "barrier": 61.0, "type": "[1,3] hydrogen shift"}, {"product": "C=C=NSC(=C)N", "barrier": 63.8, "type": "[3,3] sigmatropic shift"}, {"product": "N#C[C@H]1C[C@@]1(N)S", "barrier": 64.2}, {"product": "N=C1CCC(=N)S1", "barrier": 69.6}, {"product": "CCC#N.N=C=S", "barrier": 91.9}, {"product": "N=C1CC1C(N)=S", "barrier": 97.5}]}